Isomers, calculated energies in kcal/mol (electronic energies, gas phase; best shapes found; ±0.6 kcal/mol)

C1=NN=NC1Cc1ccccc1  0.0
[N-]=[N+]=N/C=C\Cc1ccccc1  6.5
N=NN=C=CCc1ccccc1  32.0

---

CN(N)CC=C=C=S  0.0
CN([NH3+])/C=C\C#C[S-]  14.7
CN1CCC#CSN1  23.9

---

N=CC(=C=O)C(N)CO  0.0
NC1CONCC1=C=O  35.8
O=C1N[C@H]2CONC[C@H]12  38.2
NC1C[NH+]([O-])CC1=C=O  48.9
N=CCONCC#CO  82.3

---

CC(=S)[C@@]1(C(N)=O)[C@@H](C)[C@H]1C  0.0
C[C@H]1SNC(=O)[C@@]12[C@@H](C)[C@H]2C  1.4
CC(=S)[C@@]1(C(=N)O)[C@@H](C)[C@H]1C  13.7
CC[C@H](C)[C@@]1(C(C)=S)OC1=N  29.9